Computed reactions, easiest found (gas phase, no zero-point energy; relative to the pair in contact; products in contact)

{"reactant": "C=[N+]([O-])[O-].COC(=O)/C=C/CF", "reactions_kcal_mol": [{"product": "CO/C([O-])=C/C(CF)C[N+](=O)[O-]", "barrier": 9.1, "reaction_energy": -10.4, "error": 0.8, "type": "addition"}, {"product": "C=CC(C[N+](=O)[O-])C(=O)OC.[F-]", "barrier": 17.6, "reaction_energy": -14.8, "error": 0.8}, {"product": "C=[N+]([O-])O.CO/C([O-])=C\\C=C/F", "barrier": 19.9, "reaction_energy": 15.0, "error": 0.8, "type": "hydrogen transfer between molecules"}, {"product": "CO/C([O-])=C\\C=C/F.C[N+](=O)[O-]", "barrier": 20.6, "reaction_energy": 1.2, "error": 0.8, "type": "hydrogen transfer between molecules"}, {"product": "COCN=O.O=C=CC([O-])CF", "barrier": 61.1, "reaction_energy": 26.1, "error": 0.9}, {"product": "CC[N+](=O)[O-].O=C([O-])/C=C/CF", "barrier": 64.2, "reaction_energy": -28.9, "error": 0.9, "type": "substitution at carbon"}]}

---

{"reactant": "C=N.C=[NH+]C", "reactions_kcal_mol": [{"product": "C=[NH+]CCN", "barrier": 34.5, "reaction_energy": -17.6, "error": 0.3, "type": "addition"}]}